Isomers, calculated energies in kJ/mol (gas phase, electronic energies; best shapes found)

C=CC(C)(C)C(=O)F < CC1(C)C=COC1F < C[C@@H]1OC=C[C@@]1(C)F < C[C@@]12C[C@@H]1CO[C@H]2F < CC1(C)C[C]OC1F < CC1(C)[CH-][O+]=CC1F < CC1(C)CC=[O+][C-]1F
0, 37 ± 2, 42 ± 2, 58 ± 2, 216 ± 2, 260 ± 2, 261 ± 9

C=NCC(=C)C(N)=O < C=C1CNCOC1=N < C=C(C)C(=N)OC=N < CC(=C=N)CNC=O < C=C(C#N)CNCO < C=NCC(=C)C(=N)O < C=CC(=N)OCN=C < C1NCC2=C(NC2)O1 < C=C=C([NH-])OC[NH+]=C
0, 23 ± 2, 25 ± 2, 26 ± 2, 38 ± 2, 44 ± 2, 84 ± 2, 142 ± 2, 387 ± 9

CO/C=C/C(N)OC < COC/C(=C/N)OC < CO[C@@H]1C(N)[C@H]1OC < CO[C-]1[C@@H]([NH3+])[C@H]1OC
0, 10 ± 2, 70 ± 2, 332 ± 2

O=C1NC(=O)C(OCBr)N1 < NC(=O)C(N=C=O)OCBr < N=C1OC(=O)NC1OCBr < O=C1N=C(OCBr)C(O)N1 < N=C(O)C(N=C=O)OCBr < N=C1OC(O)=NC1OCBr
0, 56 ± 3, 67 ± 3, 88 ± 3, 123 ± 3, 140 ± 3